Lowest calculated barriers found (gas phase, electronic energies; relative to separate molecules; products apart, ions in contact; machine-learned potential)

Reactant: CN[C@H](C)S[C@H](F)[C@@H]([SiH3])OC
Product: CNC(C)S/C=C/OC.F[SiH3]
Barrier: 32.2 ± 0.8 kcal/mol
Reaction energy: -26.1 ± 0.8 kcal/mol

Reactant: CN[C@H](C)S[C@H](F)[C@@H]([SiH3])OC
Product: CNC(C)S/C=C(/[SiH3])OC.F
Barrier: 50.3 ± 0.8 kcal/mol
Reaction energy: 7.5 ± 0.8 kcal/mol

Reactant: CN[C@H](C)S[C@H](F)[C@@H]([SiH3])OC
Product: CNC(C)S/C(F)=C/[SiH3].CO
Barrier: 70.0 ± 0.8 kcal/mol
Reaction energy: 10.4 ± 0.8 kcal/mol

Reactant: CC#CC(C)=O.CNC(=O)CF
Product: CNC1(CF)OC(C)=C=C(C)O1
Barrier: 37.7 ± 0.8 kcal/mol
Reaction energy: 29.2 ± 0.8 kcal/mol

Reactant: CC#CC(C)=O.CNC(=O)CF
Product: CC(O)=C=C(C)N(C)C(=O)CF
Barrier: 40.5 ± 0.8 kcal/mol
Reaction energy: -2.8 ± 0.8 kcal/mol

Reactant: CC#CC(C)=O.CNC(=O)CF
Product: CC(O)=C=C(C)CNC(=O)CF
Barrier: 68.3 ± 0.8 kcal/mol
Reaction energy: -14.9 ± 0.8 kcal/mol

Reactant: CC#CC(C)=O.CNC(=O)CF
Product: C.CC#CC(=O)N(C)C(=O)CF
Barrier: 84.1 ± 0.8 kcal/mol
Reaction energy: -1.9 ± 0.8 kcal/mol

Reactant: N=N/C=N/O.NC1=CSCO1
Product: N=N[C@H](N=O)[C@@H]1SCO[C@H]1N
Barrier: 37.0 ± 0.8 kcal/mol
Reaction energy: -1.7 ± 0.8 kcal/mol

Reactant: O=C=C(O)C1CS1
Product: O=C1SCC=C1O
Barrier: 20.5 ± 0.5 kcal/mol
Reaction energy: -46.1 ± 0.5 kcal/mol

Reactant: O=C=C(O)C1CS1
Product: O=C/C(O)=C\C=S
Barrier: 36.9 ± 0.5 kcal/mol
Reaction energy: -18.6 ± 0.5 kcal/mol

Reactant: O=C=C(O)C1CS1
Product: O=C1CSC=C1O
Barrier: 52.2 ± 0.5 kcal/mol
Reaction energy: -38.6 ± 0.5 kcal/mol

Reactant: [O-]/C(F)=N/CCl
Product: O=C=NCF.[Cl-]
Barrier: 22.5 ± 0.5 kcal/mol
Reaction energy: -7.6 ± 0.5 kcal/mol

Reactant: [O-]/C(F)=N/CCl
Product: FCCl.N#C[O-]
Barrier: 42.2 ± 0.4 kcal/mol
Reaction energy: 5.0 ± 0.4 kcal/mol

Reactant: C=C=C(C)C(=C)C#N
Product: C=C1CC(C#N)=C1C
Barrier: 34.8 ± 0.6 kcal/mol
Reaction energy: -8.1 ± 0.6 kcal/mol

Reactant: C=C=C(C)C(=C)C#N
Product: C=C1C/C1=C(\C)C#N
Barrier: 72.1 ± 2.1 kcal/mol
Reaction energy: 14.0 ± 0.6 kcal/mol

Reactant: C=C=C(C)C(=C)C#N
Product: C#CC#N.CC#CC
Barrier: 72.5 ± 0.6 kcal/mol
Reaction energy: 40.9 ± 0.6 kcal/mol

Reactant: C=C=C(C)C(=C)C#N
Product: CC1=CCC=C1C#N
Barrier: 106.6 ± 0.6 kcal/mol
Reaction energy: -33.5 ± 0.6 kcal/mol